Loss of hydrogen sulfide, calculated (gas phase, no zero-point energy; products apart; closed-shell steps only; machine-learned potential)

barrier, reaction energy in kJ/mol
- CCC(CC)C(Cl)CS → C=C(Cl)C(CC)CC.S: 323 ± 3, 81 ± 3
- CCC(C)(S)CN(C)C → C=C(CC)CN(C)C.S: 271 ± 3, 83 ± 3
- CO[C@@H]([C@@H](C)N)[C@@H](C)S → C=C[C@@H](OC)[C@@H](C)N.S: 302 ± 3, 91 ± 3
- CCC(C)(N)NNCS → C=NNC(C)(N)CC.S: 173 ± 3, 37 ± 3
- C[C@@H]1C[C@](C)(S)CN(C)O1 → C=C1CC(C)ON(C)C1.S: 310 ± 3, 95 ± 3
- FC1CC=C(CS)C1 → C=C1C=CC(F)C1.S: 290 ± 3, 79 ± 2
- CC/C=C(/S)Br → CCC#CBr.S: 387 ± 9, 161 ± 2
- CCC(CS)SC(C)C → C=C(CC)SC(C)C.S: 312 ± 3, 76 ± 3
- N[C@@H]1OC[C@@H](F)[C@H](S)[SiH2]1 → N[C@@H]1OC[C@@H](F)C=[SiH]1.S: 350 ± 3, 198 ± 3
- CC(CCS)CCS → C=CC(C)CCS.S: 298 ± 3, 83 ± 2
- COC(S)(Cl)C1=CN1 → CO/C(Cl)=C1C=N/1.S: 179 ± 2, -1 ± 2
- O=C(S)C(=O)CP → O=C1CPC1=O.S: 248 ± 2, 98 ± 2